Calculated reactions (electronic energies, gas phase; products in contact; machine-learned potential)

c1ccc([CH2:2]CO[O-:1])cc1 → c1ccc([CH-:2]CO[OH:1])cc1 ([1,4] hydrogen shift): broken C2–H3; formed O1–H3; ΔE = 12 ± 2 kJ/mol; activation energy 45 ± 2 kJ/mol

c1cc[cH:4][c:3](CC[O:1][O-:2])c1 → C1=C[C@:3]2(CC[O-:1])[O:2][C@@H:4]2C=C1 (rearrangement): broken O1–O2; formed O2–C3, O2–C4; ΔE = -49 ± 2 kJ/mol; activation energy 96 ± 9 kJ/mol

c1ccc(C[CH2:1][O:2][O-:3])cc1 → [OH-:3].c1ccc(C[CH:1]=[O:2])cc1 (loss of hydroxide): broken C1–H4, O2–O3; formed O3–H4; ΔE = -246 ± 2 kJ/mol; activation energy 136 ± 2 kJ/mol